Lowest calculated barriers found (electronic energies, gas phase; reactants and products apart; closed-shell steps only)

Start: C=CC(O/C=C/[N+](=O)[O-])C(F)F
  O=CC(C/C=C\C(F)F)[N+](=O)[O-]   activation energy 1.37 ± 0.04 eV, ΔE = -0.66 ± 0.04 eV  ([3,3] sigmatropic shift)
  C=C[C@@H](O[C@@H]1C=[N+]([O-])O1)C(F)F   activation energy 1.59 ± 0.04 eV, ΔE = 0.77 ± 0.04 eV  (ring closure (ring of 4))
  C=CC(OC=C=[N+]([O-])O)C(F)F   activation energy 2.55 ± 0.04 eV, ΔE = 1.68 ± 0.04 eV  ([1,3] hydrogen shift)
  C=CC(O/C=C/ON=O)C(F)F   activation energy 3.20 ± 0.09 eV, ΔE = 0.26 ± 0.04 eV  ([1,2] shift of a group)

Start: CCSC(C)S/C=C\O
  CCSCC.O=CC=S   activation energy 2.28 ± 0.03 eV, ΔE = 0.91 ± 0.03 eV
  C=CSCC.OCC=S   activation energy 2.46 ± 0.03 eV, ΔE = 1.21 ± 0.03 eV
  C=CSCC.O/C=C\S   activation energy 2.67 ± 0.09 eV, ΔE = 1.02 ± 0.03 eV
  CCSC(C)SCC=O   activation energy 2.83 ± 0.03 eV, ΔE = -0.16 ± 0.03 eV
  C=CS/C=C\O.CCS   activation energy 3.05 ± 0.09 eV, ΔE = 1.00 ± 0.03 eV
  C[C@@H]1SCC[C@@H](O)CS1   activation energy 4.25 ± 0.03 eV, ΔE = -0.59 ± 0.03 eV

Start: CC(N)CCP(C)Br
  C=CC(C)N.CPBr   activation energy 2.49 ± 0.02 eV, ΔE = 1.37 ± 0.02 eV
  Br.C/P=C/CC(C)N   activation energy 2.67 ± 0.02 eV, ΔE = 1.82 ± 0.03 eV  (loss of hydrogen bromide)
  C/C=C/CP(C)Br.N   activation energy 3.01 ± 0.03 eV, ΔE = 0.65 ± 0.02 eV  (loss of ammonia)
  C/C=C\CP(C)Br.N   activation energy 3.17 ± 0.02 eV, ΔE = 0.65 ± 0.02 eV  (loss of ammonia)
  C=CCCP(C)Br.N   activation energy 3.20 ± 0.02 eV, ΔE = 0.77 ± 0.02 eV  (loss of ammonia)
  C.CP(Br)CCC=N   activation energy 3.85 ± 0.09 eV, ΔE = 0.73 ± 0.02 eV  (loss of methane)
  CC=N.CCP(C)Br   activation energy 4.44 ± 0.02 eV, ΔE = 0.80 ± 0.02 eV
  CCC(N)CP(C)Br   activation energy 5.02 ± 0.02 eV, ΔE = 0.01 ± 0.02 eV

Start: CC(=N)SCO.ClC1=CCSC1
  C=C(NC1(Cl)CCSC1)SCO   activation energy 1.89 ± 0.04 eV, ΔE = -0.53 ± 0.04 eV  (addition)
  C[C@@H](N[C@H]1CSC=C1Cl)SCO   activation energy 2.17 ± 0.04 eV, ΔE = -0.19 ± 0.04 eV  (addition)
  CC(=N)SCO[C@@H]1CSC[C@H]1Cl   activation energy 2.66 ± 0.04 eV, ΔE = -0.47 ± 0.04 eV  (addition)

Start: C[C@@H]1C=C(Cl)[C@]1(C)Cl
  C/C=C\C(Cl)=C(/C)Cl   activation energy 1.66 ± 0.02 eV, ΔE = -0.18 ± 0.02 eV  (ring opening)
  CC1=C(Cl)[C@@H](Cl)[C@H]1C   activation energy 2.25 ± 0.03 eV, ΔE = -0.08 ± 0.02 eV  ([1,3] shift of a group)
  C=C1C(Cl)=CC1C.Cl   activation energy 2.34 ± 0.02 eV, ΔE = 0.90 ± 0.02 eV  (loss of hydrogen chloride)
  C[C@]1(Cl)[C@H](Cl)[C@H]2C[C@H]21   activation energy 3.66 ± 0.02 eV, ΔE = 0.27 ± 0.02 eV
  C[C@@H]1/C(=C/Cl)[C@]1(C)Cl   activation energy 3.96 ± 0.03 eV, ΔE = 0.63 ± 0.02 eV

Start: CC#C[C@@H]1OCC[C@@H]1[C@H](C)S
  CC1=C[C@@H]2OCC[C@@H]2[C@H](C)S1   activation energy 2.46 ± 0.03 eV, ΔE = -1.65 ± 0.03 eV
  C.CC#C[C@@H]1OCC[C@@H]1C=S   activation energy 4.14 ± 0.03 eV, ΔE = 0.76 ± 0.03 eV  (loss of methane)

Start: C=CC(O/C=C\CF)c1ccc(OC)cc1
  COc1ccc(/C=C/CC(C=O)CF)cc1   activation energy 1.30 ± 0.05 eV, ΔE = -0.88 ± 0.05 eV  ([3,3] sigmatropic shift)

Start: OC#CC#CC1=CCCC1
  O=C=CC#CC1=CCCC1   activation energy 2.55 ± 0.02 eV, ΔE = -1.19 ± 0.02 eV